Easiest reactions found, calculated (gas phase, no zero-point energy; reactants and products apart; closed-shell steps only)

reaction, reaction energy, barrier (eV)
BC1N=C1C.ClC1(Cl)[C@@H]2C[C@@H]21>>CC1=N[C@@H]1B[C@H]1[C@@H](C)C1(Cl)Cl  -2.35 ± 0.03  1.01 ± 0.03
CCN(C)[Si](C)(N)ONC>>C=N.CCN(C)[Si](C)(N)O  -0.93 ± 0.03  3.16 ± 0.03
CCN(C)[Si](C)(N)ONC>>CCN(C)[SiH](C)N.CN=O  2.59 ± 0.03  3.49 ± 0.03
C[Se](=O)CCC(F)(F)F>>C=CC(F)(F)F.C[Se]O  0.23 ± 0.03  1.03 ± 0.03
C[Se](=O)CCC(F)(F)F>>C[Se+](O)[CH-]CC(F)(F)F  0.79 ± 0.03  1.76 ± 0.03
C[Se](=O)CCC(F)(F)F>>[CH2-][Se+](O)CCC(F)(F)F  0.86 ± 0.03  1.82 ± 0.03
C[Se](=O)CCC(F)(F)F>>C[Se](=O)CC=C(F)F.F  1.36 ± 0.03  3.25 ± 0.03
C[Se](=O)CCC(F)(F)F>>F.[CH2-][Se+]1CCC(F)(F)O1  0.73 ± 0.03  3.46 ± 0.03
C[Se](=O)CCC(F)(F)F>>C[Se]CC(O)C(F)(F)F  -1.08 ± 0.03  5.33 ± 0.03
C[C@@H]1PCO[Si@H]1F>>C=P[C@@H](C)[Si@@H](O)F  0.21 ± 0.02  2.83 ± 0.02
C[C@@H]1PCO[Si@H]1F>>C/C=P/CO[SiH2]F  1.26 ± 0.02  3.01 ± 0.02
C[C@@H]1PCO[Si@H]1F>>CC([SiH2]F)PC=O  1.83 ± 0.02  3.44 ± 0.02
CC1=CCO[SiH2]C1=O>>C/C(C=O)=C/C[O+]=[SiH-]  1.65 ± 0.02  2.45 ± 0.02
CC1=CCO[SiH2]C1=O>>C=C1[C@@H]2CO[SiH2][C@]12O  1.44 ± 0.03  2.74 ± 0.09
CC1=CCO[SiH2]C1=O>>CC1=C2OC1CO[SiH2]2  2.12 ± 0.03  3.24 ± 0.03
CC1=CCO[SiH2]C1=O>>C/C(=C/C=O)C(=O)[SiH3]  1.70 ± 0.02  3.43 ± 0.02
C=C1OCC(N)[SiH2]1>>C=C1OCC([NH3+])[SiH-]1  1.77 ± 0.02  2.28 ± 0.02
C=C1OCC(N)[SiH2]1>>C#C[SiH2]C(N)CO  0.52 ± 0.02  3.35 ± 0.02
C=C1OCC(N)[SiH2]1>>C[C@@]12N[C@@H](CO1)[SiH2]2  0.69 ± 0.02  3.39 ± 0.02
C=C1OCC(N)[SiH2]1>>C=C[SiH2]C(N)C=O  -0.20 ± 0.02  3.81 ± 0.02
C=C1OCC(N)[SiH2]1>>C=C(OC)[SiH2]C=N  0.56 ± 0.02  4.90 ± 0.02
C/C=C/CBr.O=C(O)SCO>>CCC(CBr)OC(=O)SCO  -0.66 ± 0.03  1.67 ± 0.03
C/C=C/CBr.O=C(O)SCO>>CC(CCBr)OC(=O)SCO  -0.79 ± 0.03  2.20 ± 0.03
C/C=C/CBr.O=C(O)SCO>>CC(/C=C/Br)C(O)(O)SCO  0.27 ± 0.03  2.22 ± 0.03
CSC1CN=CN(C#N)N1C>>C/N=C\SC.C=N/C=N/C#N  0.47 ± 0.03  1.76 ± 0.03
CSC1CN=CN(C#N)N1C>>C/N=C/SC.C=N/C=N/C#N  0.39 ± 0.03  1.76 ± 0.03
CSC1CN=CN(C#N)N1C>>C=NC(C/N=C\N=C=N)SC  -0.20 ± 0.03  2.21 ± 0.03
CSC1CN=CN(C#N)N1C>>C/N=C(/C/N=C\N=C=N)SC  -0.40 ± 0.03  2.37 ± 0.03
CSC1CN=CN(C#N)N1C>>C/N=C(\C/N=C\N=C=N)SC  -0.43 ± 0.03  2.73 ± 0.03
CSC1CN=CN(C#N)N1C>>C/N=C(/CN/C=N/C#N)SC  -1.27 ± 0.03  2.79 ± 0.03
CSC1CN=CN(C#N)N1C>>C/N=C(\CN/C=N/C#N)SC  -1.10 ± 0.03  2.86 ± 0.03